Easiest reactions found, calculated (gas phase, no zero-point energy; products apart; from a machine-learned potential, ±2 kcal/mol)

product, barrier, reaction energy (kcal/mol)

**O=C1NCC1(O)N=S**
O=C=[NH+]C/C(O)=N\[S-]	25.1	+18.3  (ring opening)
O=C=NC/C(O)=N\S	30.7	-30.6
C=C(O)N=S.N=C=O	31.6	-1.3  (retro-[2+2] cycloaddition)
O=C1NCSN=C1O	38.3	-41.5  ([1,3] shift of a group)
O=C1NCC1([O-])[NH+]=S	45.2	+29.8  ([1,3] hydrogen shift)
O=C=NC/C(O)=[NH+]/[S-]	55.6	-33.2